Computed barriers and reaction energies (gas phase, no zero-point energy; products apart)

reactant: CC[N:1]1[CH2:2][O:3][O:4][C:5](C)(ON)[CH2:6]1
product: CC[N:1]=[CH2:6].C[C:5](ON)=[O:4].[CH2:2]=[O:3]
bonds: broken N1–C2, O3–O4, C5–C6
barrier: 136 ± 9 kJ/mol
reaction energy: -133 ± 3 kJ/mol

reactant: CCN1CC(C)(ON)[O:3][O:2][CH2:1]1
product: CCN(CC(C)(ON)[OH:3])[CH:1]=[O:2]
bonds: broken C1–H4, O2–O3; formed O3–H4
barrier: 155 ± 9 kJ/mol
reaction energy: -326 ± 3 kJ/mol